Calculated reaction energies (gas phase, electronic energies; products apart; closed-shell steps only; ±0.5 kcal/mol)

CS[C@@H]1CC[C@H]1N
* CSCCCC=N, ΔE -5 kcal/mol
* CCC(C=N)SC, ΔE -8 kcal/mol
* CSC1=CCC1.N, ΔE 17 kcal/mol  (loss of ammonia)
* CSC1C=CC1.N, ΔE 22 kcal/mol  (loss of ammonia)